Calculated reactions, lowest barriers found (gas phase, no zero-point energy; products apart; from a machine-learned potential, ±0.7 kcal/mol)

From C#CC(N)C(C)=C=C(C)O
1. C#CC=N.CC#CC(C)O; energy change +23.0 kcal/mol, activation energy 51.2 kcal/mol
2. C#C.CC(O)=C=C(C)C=N; energy change +17.2 kcal/mol, activation energy 72.4 kcal/mol  (loss of acetylene)
3. C#C[C@@H]1NC([C@H](C)O)=C1C; energy change -0.9 kcal/mol, activation energy 96.3 kcal/mol